Calculated barriers (gas phase, electronic energies; relative to separate molecules; machine-learned potential)

Reactions of NC1=NOC1=O.O=C1CNNS1
1. N/C(=N/O)C(=O)N1NCC(=O)S1; barrier 109 ± 4 kJ/mol

* * *

Reactions of C=C1SSC1F.CCc1ncoc1C
1. C/C=C1\N=CO[C@]1(C)C[C@@H]1SS[C@@H]1F; barrier 142 ± 4 kJ/mol  (addition)
2. CCC1=NCO[C@]1(C)/C=C1/SS[C@@H]1F; barrier 209 ± 4 kJ/mol  (addition)
3. C=C1SS[C@]1(F)[C@]1(C)OCN=C1CC; barrier 210 ± 9 kJ/mol  (addition)